Loss of methanethiol: 4 computed examples (electronic energies, gas phase; products apart; closed-shell steps only; machine-learned potential, ±0.6 kcal/mol)

reaction energy in kcal/mol
CSC(O)(P)C(C)C | CC(C)C(=O)P.CS | +10
CSC(CC(C)=O)C(C)C | CC(=O)CC=C(C)C.CS | +21
CCSC(F)C(=O)SC | CCSC(F)=C=O.CS | +44
CCC#CC(C)(O)CS | CCC#CC(C)=O.CS | +14